Computed reactions, easiest found (gas phase, no zero-point energy; relative to separate molecules; closed-shell steps only; ±0.8 kcal/mol)

From C=N/C(N)=C\C.OCC1(F)CN1

| product | barrier (kcal/mol) | reaction energy (kcal/mol) | kind |
|---|---|---|---|
| CC/C(N)=N/C[C@@H]1N[C@]1(F)CO | 61 | -38 | addition |